Isomers by computed energy, kcal/mol (gas phase, no zero-point energy; best shapes found; from a machine-learned potential, ±0.8 kcal/mol)

CC(=O)CCC(C=O)B(O)O  0
CC(=O)/C=C\CC(O)B(O)O  11
CC(=O)C/C=C/C(O)B(O)O  13
C[C@H]1C=C[C@@H]([C@H](O)B(O)O)O1  13

CC(=O)C/C=C/C(O)S(C)=O  0
CC1C=CC(C(O)S(C)=O)O1  2
[CH2-][S+](O)C(O)/C=C/CC(C)=O  30
CC(=O)C/C=[C-]/C(O)[S+](C)O  65